Isomers by computed energy, kcal/mol (gas phase, electronic energies; best shapes found; machine-learned potential, ±2 kcal/mol)

C=C1P=NOC1C=O < C=C(C=C=O)/P=[NH+]/[O-] < C=C(C=C=O)[PH]#[N+][O-] < O=C1C=C([PH]#[N+][O-])C1 < C=C(/C=C/[O-])P=[N+]=O
0.0, 13.4, 22.9, 25.8, 34.8